Lowest calculated barriers found (gas phase, no zero-point energy; products apart, ions in contact; closed-shell steps only; machine-learned potential)

reaction, barrier, reaction energy (kcal/mol)
CNC1(CS)NCCC1=S>>CN/C(C[S-])=[NH+]\CCC=S  45.3 ± 0.7  13.8 ± 0.7
CNC1(CS)NCCC1=S>>CN.S=C1CCN=C1CS  53.3 ± 0.7  8.8 ± 0.7
CNC1(CS)NCCC1=S>>CNC1(CS)NCC=C1S  67.0 ± 0.7  1.7 ± 0.7
C=C1OCC(=N)OC1C>>C/C=C1\CNC(=O)CO1  49.0 ± 0.6  -14.1 ± 0.6
C=C1OCC(=N)OC1C>>C/C=C1/CNC(=O)CO1  51.7 ± 0.6  -15.6 ± 0.6
C=C1OCC(=N)OC1C>>C=C1NCC(=O)C(C)O1  56.3 ± 0.6  -5.6 ± 0.6
C=C1OCC(=N)OC1C>>C=CC(=C)OCC(=N)O  64.9 ± 0.6  3.8 ± 0.6
C=C1OCC(=N)OC1C>>C=C(OCC#N)C(C)O  67.1 ± 0.6  6.0 ± 0.6
C=C1OCC(=N)OC1C>>C=C(OCC=N)C(C)=O  83.4 ± 0.7  9.5 ± 0.6
C=C1OCC(=N)OC1C>>C=C=C(C)OC(=N)CO  88.8 ± 0.6  26.1 ± 0.6
C=C1OCC(=N)OC1C>>C=C(OC)C(C)OC#N  107.5 ± 0.7  17.0 ± 0.6
C#CC[OH+]C(C)(C)C>>C#CC[OH+]CC(C)C  30.5 ± 0.3  7.8 ± 0.3
C#CC[OH+]C(C)(C)C>>C.C#CC[O+]=C(C)C  56.1 ± 0.3  3.5 ± 0.3
C#CC[OH+]C(C)(C)C>>C=C(C)C.C=CC=[OH+]  81.0 ± 0.5  -4.4 ± 0.3
CC(=O)/C=C/c1ccncc1>>C=C(O)/C=C/c1ccncc1  67.4 ± 0.8  9.2 ± 0.8